Loss of hydrogen fluoride: 10 computed examples (gas phase, electronic energies; products apart; closed-shell steps only; machine-learned potential, ±0.6 kcal/mol)

reaction energy, barrier in kcal/mol
- C=N/C(=C/NC)C(O)F → C=NC(/C=N/C)=C/O.F: +5, 29
- C[C@@](O)(F)[C@@H](S)NO → CC(=O)C(S)NO.F: +12, 49
- C=CCC(CCl)NCF → C=CCC(CCl)N=C.F: +14, 52
- C[C@@](O)(F)O[C@H](F)Br → C=C(O)OC(F)Br.F: +26, 53
- CCC(O)(F)CCCl → C/C=C(/O)CCCl.F: +21, 57
- COCC(C)(F)C(C)C → COCC(C)=C(C)C.F: +17, 61
- C[C@](F)(S)S[C@](C)(O)F → C=C(O)SC(C)(F)S.F: +18, 61
- C[C@@H](F)C1=C(Cl)[C@H](O)C1 → C/C=C1\CC(O)=C1Cl.F: +8, 69
- C=C(C)[SiH](CF)OC → C=C(C)[Si](=C)OC.F: +24, 78
- CCC(F)CC → CCC1CC1.F: +23, 81